Calculated reaction energies (electronic energies, gas phase; products apart; closed-shell steps only; from a machine-learned potential, ±0.4 kcal/mol)

**CBC#COC**
- CBC(C)=C=O: energy change -44.3 kcal/mol  ([1,3] shift of a group)
- C=[O+]/[C-]=C/BC: energy change 50.0 kcal/mol  ([1,4] hydrogen shift)
- C#CBC.C=O: energy change 9.1 kcal/mol  (loss of formaldehyde)